Loss of ethane: 12 computed examples (gas phase, electronic energies; products apart; closed-shell steps only; machine-learned potential)

barrier, reaction energy in kJ/mol
CCC/C(O)=C(\N)O → C=C(O)C(=N)O.CC: 291 ± 2, 32 ± 2
CCN/C(CO)=C(/C)[SiH3] → CC.CC(=[SiH2])C(=N)CO: 320 ± 9, 112 ± 3
CCC(N)(O)N(N)C(N)=S → CC.NC(=O)N(N)C(N)=S: 321 ± 3, -33 ± 3
CCC/C(=C(\C)O)N(C)CS → C=C(O)C(=C)N(C)CS.CC: 329 ± 9, 91 ± 3
CCC/C=C(\CC)CCC → C=C/C(=C\C)CCC.CC: 333 ± 9, 82 ± 2
C#CC(C)(S)CC → C#CC(C)=S.CC: 335 ± 2, 77 ± 2
CCC(O)([SiH3])SCO → CC.O=C([SiH3])SCO: 347 ± 2, 11 ± 2
CC[C@@H](S)[C@@H](C)N → CC.CC(N)C=S: 375 ± 2, 91 ± 2
CC/C(O)=C(\O)CS → CC.O=C=C(O)CS: 379 ± 2, 116 ± 2
C=C(CC)C(O)CC → C=C(C=O)CC.CC: 386 ± 1, 41 ± 1
CCP(C)CCN → C=PCCN.CC: 404 ± 2, 120 ± 2
[BH3-][N+]#CCC → B[N+]#[C-].CC: 407 ± 1, 46 ± 2